Computed activation energies (gas phase, electronic energies; ±0.7 kcal/mol)

From CNCOC[Si](C)(N)OC
* COCN(C)[Si](C)(N)OC, activation energy 51 kcal/mol
* C.CNCOC[Si](=N)OC, activation energy 79 kcal/mol
* C=[NH+]C.COC[Si](C)(N)[O-], activation energy 81 kcal/mol